Loss of hydrogen, calculated (gas phase, electronic energies; products apart; closed-shell steps only; machine-learned potential)

barrier, reaction energy in kcal/mol
- NC(C[SiH3])C(F)(F)F → FC(F)(F)C1C[SiH2]N1.[H][H]: 66.7 ± 0.6, 16.4 ± 0.6
- NCCF → N/C=C\F.[H][H]: 98.6 ± 0.3, 32.9 ± 0.3
- C/C=C(\S)C(C)(C)Cl → C=CC(=S)C(C)(C)Cl.[H][H]: 57.6 ± 0.6, 34.7 ± 0.6
- CC(N)B(O)O → CC(=N)B(O)O.[H][H]: 109.8 ± 0.4, 26.6 ± 0.4
- CCCC(N)Cl → C/C=C\C(N)Cl.[H][H]: 127.0 ± 0.5, 39.4 ± 0.4
- C[SiH2]C(O)CF → C[Si@@H]1O[C@H]1CF.[H][H]: 65.3 ± 0.4, 21.0 ± 0.4
- CCCCN → C/C=C\CN.[H][H]: 123.3 ± 0.4, 36.1 ± 0.3
- CC(N)[SiH3] → CC(N)=[SiH2].[H][H]: 81.7 ± 0.3, 47.5 ± 0.3
- NCCCN → N/C=C\CN.[H][H]: 99.6 ± 2.0, 29.0 ± 0.3
- NCCF → N=CCF.[H][H]: 108.1 ± 0.3, 32.3 ± 0.3